Calculated reactions, lowest barriers found (electronic energies, gas phase; products apart; closed-shell steps only; from a machine-learned potential)

**CO[C@H]1CCN(S)[C@@H]1O**
  COC(C=O)CCNS   Ea = 1.77 ± 0.03 eV; ΔE 0.46 ± 0.03 eV
  CO[C@H]1CC=[N+]([S-])[C@@H]1O.[H][H]   Ea = 2.14 ± 0.03 eV; ΔE 1.22 ± 0.03 eV  (loss of hydrogen)
  COCCCN(S)C=O   Ea = 3.86 ± 0.03 eV; ΔE -0.13 ± 0.03 eV

**O=C(O)CC(=O)OC1CCC1**
  C=C(O)OC1CCC1.O=C=O   Ea = 1.45 ± 0.02 eV; ΔE 0.79 ± 0.02 eV  (loss of carbon dioxide)
  O=C(O)/C=C(\O)OC1CCC1   Ea = 2.81 ± 0.02 eV; ΔE 0.36 ± 0.02 eV  ([1,3] hydrogen shift)
  O=C(C=C(O)O)OC1CCC1   Ea = 3.00 ± 0.02 eV; ΔE 0.35 ± 0.02 eV  ([1,3] hydrogen shift)
  O.O=C=CC(=O)OC1CCC1   Ea = 3.23 ± 0.02 eV; ΔE 1.36 ± 0.02 eV  (loss of water)
  CC(=O)OC1CCC1.O=C=O   Ea = 3.25 ± 0.02 eV; ΔE -0.32 ± 0.02 eV  (loss of carbon dioxide)
  O=C1CC(O)(O)C2(CCC2)O1   Ea = 3.70 ± 0.02 eV; ΔE 0.29 ± 0.02 eV

**O=C(O)CC(=O)OCCl**
  C=C(O)OCCl.O=C=O   Ea = 1.56 ± 0.03 eV; ΔE 0.74 ± 0.03 eV  (loss of carbon dioxide)
  O=C(C=C(O)O)OCCl   Ea = 2.85 ± 0.03 eV; ΔE 0.29 ± 0.03 eV  ([1,3] hydrogen shift)
  O=C(O)/C=C(\O)OCCl   Ea = 2.94 ± 0.03 eV; ΔE 0.43 ± 0.03 eV  ([1,3] hydrogen shift)

**CO/C(SC)=C(\N)O**
  CO/C([SH+]C)=C(\N)[O-]   Ea = 1.35 ± 0.02 eV; ΔE 1.31 ± 0.02 eV  ([1,4] hydrogen shift)
  CO/C(SC)=C(\[NH3+])[O-]   Ea = 1.97 ± 0.02 eV; ΔE 1.09 ± 0.03 eV  ([1,3] hydrogen shift)
  C.COC(=S)C(N)=O   Ea = 2.24 ± 0.03 eV; ΔE -0.50 ± 0.03 eV  (loss of methane)
  CO/C(SC)=C(\[NH-])[OH2+]   Ea = 3.02 ± 0.02 eV; ΔE 2.69 ± 0.02 eV  ([1,3] hydrogen shift)

**C=CN(CC)P(C)C**
  C/C=N\CC.C=PC   Ea = 2.36 ± 0.02 eV; ΔE 1.52 ± 0.02 eV
  C/C=N/P(C)C.C=C   Ea = 2.58 ± 0.03 eV; ΔE 0.86 ± 0.02 eV  (loss of ethylene)
  C/C=N\P(C)C.C=C   Ea = 2.87 ± 0.03 eV; ΔE 0.94 ± 0.02 eV  (loss of ethylene)
  CCN1CCCP1C   Ea = 5.07 ± 0.02 eV; ΔE -0.46 ± 0.02 eV

**CC(C#CC(=N)O)CO**
  CC(C#CC(N)=O)CO   Ea = 1.52 ± 0.03 eV; ΔE -0.48 ± 0.03 eV  ([1,3] hydrogen shift)
  C=O.CC=C=CC(=N)O   Ea = 2.06 ± 0.03 eV; ΔE 0.76 ± 0.03 eV  (loss of formaldehyde)
  C#CC(C)CO.N=C=O   Ea = 3.21 ± 0.03 eV; ΔE 0.20 ± 0.03 eV  (loss of isocyanic acid)
  CC(=C=C=C(N)O)CO   Ea = 3.23 ± 0.03 eV; ΔE 0.72 ± 0.03 eV  ([1,5] hydrogen shift)
  CC1CO/C1=C/C(=N)O   Ea = 3.30 ± 0.03 eV; ΔE -0.54 ± 0.03 eV
  NC(O)=C=C1CC1CO   Ea = 3.81 ± 0.03 eV; ΔE 1.40 ± 0.03 eV
  C=O.CCC#CC(=N)O   Ea = 4.09 ± 0.03 eV; ΔE 0.87 ± 0.03 eV  (loss of formaldehyde)

**C#C/N=C/O[C@H]1CN[C@@H]1C**
  C#CN[C@@H]1O[C@H]2CN1[C@@H]2C   Ea = 2.98 ± 0.03 eV; ΔE 0.59 ± 0.03 eV

**NC(=O)OC(=O)CC(=O)O**
  N=C=O.O=C(O)CC(=O)O   Ea = 0.96 ± 0.03 eV; ΔE 0.49 ± 0.03 eV  (loss of isocyanic acid)
  NC(=O)O.O=C=CC(=O)O   Ea = 1.31 ± 0.03 eV; ΔE 0.89 ± 0.03 eV
  NC(=O)CC(=O)O.O=C=O   Ea = 1.45 ± 0.03 eV; ΔE -0.55 ± 0.03 eV  (loss of carbon dioxide)

**NN/C=N/C(N)=C=S**
  NNC1N=C(N)C1=S   Ea = 0.73 ± 0.03 eV; ΔE -0.22 ± 0.03 eV  (ring closure (ring of 4))
  N=C(C=S)/N=C/NN   Ea = 1.84 ± 0.02 eV; ΔE -0.67 ± 0.02 eV  ([1,3] hydrogen shift)
  N=C([C]S)/N=C/NN   Ea = 1.92 ± 0.02 eV; ΔE 1.23 ± 0.02 eV  ([1,4] hydrogen shift)
  N/N=C/NC(N)=C=S   Ea = 2.15 ± 0.03 eV; ΔE 0.13 ± 0.03 eV  ([1,3] hydrogen shift)

**CC1=C(F)SC=CS1**
  C#C.CC(=S)C(F)=S   Ea = 2.65 ± 0.03 eV; ΔE 2.21 ± 0.02 eV  (retro-[4+2] cycloaddition)
  CC1=C(F)SC1C=S   Ea = 3.39 ± 0.09 eV; ΔE 0.70 ± 0.02 eV  ([1,3] shift of a group)
  C=C1SC[C@H]2S[C@@]12F   Ea = 3.42 ± 0.02 eV; ΔE -0.04 ± 0.02 eV
  CC#CF.S=CC=S   Ea = 3.68 ± 0.03 eV; ΔE 3.06 ± 0.02 eV  (retro-[4+2] cycloaddition)

**CCCC(Br)NO**
  Br.CCC/C=N\O   Ea = 1.09 ± 0.02 eV; ΔE 0.46 ± 0.02 eV  (loss of hydrogen bromide)
  CCCC(O)NBr   Ea = 2.13 ± 0.02 eV; ΔE -0.57 ± 0.02 eV
  CCCC(=N)Br.O   Ea = 2.81 ± 0.02 eV; ΔE -1.20 ± 0.02 eV  (loss of water)
  CCCNC(O)Br   Ea = 4.03 ± 0.02 eV; ΔE -1.38 ± 0.02 eV

**CCC1=C(OC)N=NC1**
  CCc1c[nH]nc1OC   Ea = 1.09 ± 0.03 eV; ΔE -1.15 ± 0.03 eV  ([1,5] hydrogen shift)
  CCC1C=NN=C1OC   Ea = 1.12 ± 0.03 eV; ΔE -0.44 ± 0.03 eV  ([1,5] hydrogen shift)
  COC1=NNCC12CC2   Ea = 3.25 ± 0.03 eV; ΔE 0.23 ± 0.03 eV
  C/C=C1/CNN=C1OC   Ea = 3.39 ± 0.03 eV; ΔE -0.15 ± 0.03 eV  ([1,5] hydrogen shift)
  C/C=C1\CNN=C1OC   Ea = 3.49 ± 0.03 eV; ΔE -0.21 ± 0.03 eV  ([1,5] hydrogen shift)